Isomers by computed energy, kJ/mol (electronic energies, gas phase; best shapes found; from a machine-learned potential)

isomer,energy
CCC1CCCC=C1F,0
C[C@@H]1[C@@H]2CCCC[C@]12F,50 ± 3
C=C[C@@H](F)[C@H](C=C)CC,104 ± 3
CC[C@@H]1C[C@H]2CC[C@@]12F,117 ± 3

isomer,energy
O=C1CC=CCCS1,0
C=C/C=C\CC(=O)S,60 ± 2
S=C1CC=CCCO1,61 ± 2
SC1=CC=CCCO1,80 ± 2
C1=C[C@@H]2S[C@@H]2OCC1,109 ± 2
O=CC/C=C\CC=S,116 ± 2
S[C@@]12C[C@@H]1C=CCO2,136 ± 2
OCC/C=C\C=C=S,150 ± 2

isomer,energy
C=C(C)C(C)C=O,0
C=C1COCC1C,19 ± 1
C[C@@]12COC[C@@H]1C2,33 ± 1
C=C(C)C(=C)CO,40 ± 1
C=CCOCC=C,111 ± 1

isomer,energy
S[C@H]1C=C=C(Cl)[C@@H]2SCC=C21,0
CC#CC(S)C(Cl)=C=CC=S,77 ± 3
C=C=CC(S)C(Cl)=C=CC=S,86 ± 3
C=C=CC(S)C=C=C(Cl)C=S,88 ± 3
C=C=C1[C@@H](S)C(Cl)=C=C[C@@H]1S,125 ± 3

isomer,energy
C=CN(S)/C([O-])=N/C/[NH+]=N\C,0
C=CN(S)/C([O-])=N/C/[NH+]=N/C,1 ± 3
C=CN(S)C1=NCNN(C)O1,2 ± 3

isomer,energy
C=C1NBC(C)(SCC)O1,0
C=C=NBC(C)(O)SCC,113 ± 3
C=C=N[BH-]([SH+]CC)C(=C)O,171 ± 3

isomer,energy
CC1=C(N)C(N)(N)N=CC1,0
C/C(=C\N)C/C=N\C(=N)N,38 ± 3
C[C@@]12C[C@@H]1NC(N)(N)C2=N,65 ± 3

isomer,energy
CC1(C)NCCC1C#N,0
CC1(C)[C@@H](N)C[C@@H]1C#N,52 ± 3
C=C(C)C(C#N)CCN,57 ± 3
C=C(C)[C@@H]1C[C@H](N)C1=N,133 ± 3

isomer,energy
C#CCC(C#N)CC(F)F,0
C#C/C=N\C=C/CC(F)F,86 ± 3
FC(F)CC1=C=NC=CC1,112 ± 3
C=C=CN=C=CCC(F)F,127 ± 3

isomer,energy
C=C[C@@]1(F)OP[C@@H](Cl)O1,0
C=C[C@@]1(F)O[C@@H](Cl)P1O,31 ± 3
C=C=C(F)OC(Cl)PO,165 ± 3